[R]C(N)(O)CS (loss of ammonia): computed barriers against R (electronic energies, gas phase; products apart; lowest routes found; ±0.6 kcal/mol)

R = 4-methylphenyl: Cc1ccc(C(N)(O)CS)cc1 → Cc1ccc(C(=O)CS)cc1.N

| R | barrier (kcal/mol) | reaction energy (kcal/mol) |
|---|---|---|
| propynyl | 42.0 | 9.1 |
| aminomethyl | 38.4 | 11.5 |
| carboxy | 40.0 | 13.9 |
| 4-methylphenyl | 40.8 | 8.5 |
| acetamido | 38.3 | 9.4 |